Lowest calculated barriers found (gas phase, electronic energies; reactants and products apart; closed-shell steps only; machine-learned potential)

reactant: C=C(C#N)CN.CC[Si](C)(N)Br
product: CC[Si@](C)(Br)NC[C@@H](C#N)CN
barrier: 215 ± 4 kJ/mol
reaction energy: -65 ± 4 kJ/mol

reactant: C=C(C#N)CN.CC[Si](C)(N)Br
product: CC[Si](C)(Br)NCC(=C=N)CN
barrier: 221 ± 4 kJ/mol
reaction energy: 46 ± 4 kJ/mol

reactant: C=C(C#N)CN.CC[Si](C)(N)Br
product: C[C@H](C[C@H](C#N)CN)[Si@](C)(N)Br
barrier: 340 ± 4 kJ/mol
reaction energy: -92 ± 4 kJ/mol

reactant: C=C(C#N)CN.CC[Si](C)(N)Br
product: C[Si](N)(Br)CCCC(=C=N)CN
barrier: 348 ± 4 kJ/mol
reaction energy: 8 ± 4 kJ/mol

reactant: CC(=S)C1NS1.CC/C=C\Cl
product: C/C=C/[C@H](Cl)[C@@](C)(S)[C@H]1NS1
barrier: 101 ± 3 kJ/mol
reaction energy: -88 ± 3 kJ/mol

reactant: CC(=S)C1NS1.CC/C=C\Cl
product: C=C(S[C@H](CC)CCl)[C@H]1NS1
barrier: 116 ± 3 kJ/mol
reaction energy: -71 ± 3 kJ/mol

reactant: CC(=S)C1NS1.CC/C=C\Cl
product: C=C(S[C@H](Cl)CCC)[C@@H]1NS1
barrier: 120 ± 3 kJ/mol
reaction energy: -68 ± 3 kJ/mol

reactant: C/C(NN)=C(\C#N)C(Br)C=O
product: C[C@H](N=N)[C@H](C#N)[C@H](Br)C=O
barrier: 272 ± 3 kJ/mol
reaction energy: 29 ± 3 kJ/mol

reactant: C/C(NN)=C(\C#N)C(Br)C=O
product: CC(NN)/C(C#N)=C\Br.[C-]#[O+]
barrier: 278 ± 3 kJ/mol
reaction energy: 50 ± 3 kJ/mol

reactant: C/C(NN)=C(\C#N)C(Br)C=O
product: C/C(NNC=O)=C(\C#N)CBr
barrier: 284 ± 3 kJ/mol
reaction energy: -51 ± 3 kJ/mol

reactant: C=C(NC(C=S)CC)OC
product: CC/C=C\SCC(=N)OC
barrier: 116 ± 3 kJ/mol
reaction energy: -54 ± 3 kJ/mol

reactant: C=C(NC(C=S)CC)OC
product: C=C.C=C(N/C=C/S)OC
barrier: 197 ± 3 kJ/mol
reaction energy: 116 ± 3 kJ/mol

reactant: C=C(NC(C=S)CC)OC
product: CCC(=O)NC(C=S)CC
barrier: 287 ± 3 kJ/mol
reaction energy: -155 ± 3 kJ/mol

reactant: CC1C=C(Br)C1.[SiH3]/C=C/C=S
product: C[C@H]1C=C(Br)[C@@H]1SC/C=C/[SiH3]
barrier: 87 ± 3 kJ/mol
reaction energy: -81 ± 3 kJ/mol

reactant: CC1C=C(Br)C1.[SiH3]/C=C/C=S
product: CC1=CC(Br)(SC/C=C/[SiH3])C1
barrier: 96 ± 3 kJ/mol
reaction energy: -89 ± 3 kJ/mol

reactant: CC1C=C(Br)C1.[SiH3]/C=C/C=S
product: CC1=C[C@](Br)([C@@H](C=S)C[SiH3])C1
barrier: 131 ± 3 kJ/mol
reaction energy: -96 ± 3 kJ/mol

reactant: CC1C=C(Br)C1.[SiH3]/C=C/C=S
product: C[C@@H]1C[C@](Br)(SC=C=C[SiH3])C1
barrier: 159 ± 3 kJ/mol
reaction energy: -59 ± 3 kJ/mol

reactant: C=C(OCO)C(C)(O)CF
product: C=O.CC(=O)C(C)(O)CF
barrier: 145 ± 3 kJ/mol
reaction energy: 8 ± 3 kJ/mol

reactant: C=C(OCO)C(C)(O)CF
product: C=C1OCOC1(C)CF.O
barrier: 271 ± 3 kJ/mol
reaction energy: 14 ± 3 kJ/mol

reactant: C=C(OCO)C(C)(O)CF
product: C=C(OCO)/C(C)=C\F.O
barrier: 335 ± 3 kJ/mol
reaction energy: 68 ± 3 kJ/mol

reactant: C=C(OCO)C(C)(O)CF
product: C[C@](O)(CF)[C@@H]1COCO1
barrier: 346 ± 3 kJ/mol
reaction energy: -25 ± 3 kJ/mol

reactant: C=C(OCO)C(C)(O)CF
product: C.C=C(OCO)C(=O)CF
barrier: 383 ± 3 kJ/mol
reaction energy: 58 ± 3 kJ/mol

reactant: O[C@]1(Cl)CC[C@@H](Cl)S1
product: Cl.O=C1CCC(Cl)S1
barrier: 99 ± 2 kJ/mol
reaction energy: -7 ± 2 kJ/mol

reactant: O[C@]1(Cl)CC[C@@H](Cl)S1
product: Cl.OC1=CCC(Cl)S1
barrier: 169 ± 3 kJ/mol
reaction energy: 77 ± 2 kJ/mol

reactant: O[C@]1(Cl)CC[C@@H](Cl)S1
product: O=C(Cl)CCC(S)Cl
barrier: 183 ± 2 kJ/mol
reaction energy: 0 ± 2 kJ/mol

reactant: O[C@]1(Cl)CC[C@@H](Cl)S1
product: Cl.OC1(Cl)CC=CS1
barrier: 201 ± 2 kJ/mol
reaction energy: 71 ± 2 kJ/mol

reactant: O[C@]1(Cl)CC[C@@H](Cl)S1
product: O[C@]1(Cl)C[C@@H](Cl)CS1
barrier: 304 ± 3 kJ/mol
reaction energy: -2 ± 2 kJ/mol

reactant: O[C@]1(Cl)CC[C@@H](Cl)S1
product: OC(=S)CCC(Cl)Cl
barrier: 310 ± 2 kJ/mol
reaction energy: 12 ± 2 kJ/mol

reactant: O[C@]1(Cl)CC[C@@H](Cl)S1
product: ClC1=CCC(Cl)S1.O
barrier: 324 ± 2 kJ/mol
reaction energy: 70 ± 2 kJ/mol

reactant: CC#CSCC.CCOPNC
product: CCOPN(C)C(C)[C]SCC
barrier: 261 ± 9 kJ/mol
reaction energy: 77 ± 4 kJ/mol

reactant: CC#CSCC.CCOPNC
product: CCS[C]C(C)CCOPNC
barrier: 270 ± 9 kJ/mol
reaction energy: 48 ± 4 kJ/mol